Loss of methane, calculated (electronic energies, gas phase; products apart; closed-shell steps only)

barrier, reaction energy in kcal/mol
C[Si](C)(C)N(N)P → C.C[Si]1(C)PN1N: 73.4 ± 0.5, +32.9 ± 0.5
C=C=C(C(C)C)C(C)CN → C.C=C=C(/C=C/N)C(C)C: 83.0 ± 2.1, +12.7 ± 0.7
CC1(C)NCOC1N → C.CC1=NCOC1N: 84.7 ± 2.1, +9.7 ± 0.6
CC(=O)NC1COCO1 → C.O=C=NC1COCO1: 87.9 ± 0.6, +16.4 ± 0.6
C[Si](C)(C)C1COCO1 → C.C=[Si](C)C1COCO1: 95.6 ± 0.6, +53.1 ± 0.6
CC(=N)C(O)C(C)(C)F → C.CC(C)(F)C(O)C#N: 104.0 ± 0.7, +11.3 ± 0.6